Computed activation energies (gas phase, no zero-point energy; closed-shell steps only)

NCCC#C/N=C\F

| product | barrier (kcal/mol) |
|---|---|
| C=C=C/N=C\F.C=N | 51.3 ± 0.6 |
| C=CC#C/N=C\F.N | 60.6 ± 0.6 |
| NCC=C=C=NCF | 80.8 ± 0.6 |

CPCCC(C)C

| product | barrier (kcal/mol) |
|---|---|
| C=PC.CC(C)C | 87.2 ± 2.1 |

CCC(C)(F)CNCS

| product | barrier (kcal/mol) |
|---|---|
| CCC(C)(F)C[NH2+]C[S-] | 30.8 ± 0.6 |
| C=NCC(C)(F)CC.S | 40.1 ± 0.6 |
| C=C(CC)CNCS.F | 53.5 ± 0.6 |
| C/C=C(\C)CNCS.F | 55.4 ± 0.6 |
| C/C=C(/C)CNCS.F | 57.1 ± 0.6 |
| C=C(F)CNCS.CC | 118.5 ± 0.6 |

C/C=C/CCN(O)CC

| product | barrier (kcal/mol) |
|---|---|
| CCC1CCN(CC)O1 | 54.7 ± 0.9 |
| C/C=C/C/C=N/CC.O | 58.8 ± 0.6 |
| C/C=C/CC/N=C/C.O | 59.1 ± 0.6 |
| C/C=N\CC/C=C/C.O | 61.0 ± 0.6 |
| C/C=C/CCN(C)CO | 87.0 ± 0.7 |
| C=NCC/C=C/C.CO | 98.4 ± 0.7 |
| C/C=C/CCN=O.CC | 107.7 ± 0.6 |